Loss of water: 20 computed examples (gas phase, no zero-point energy; products apart; closed-shell steps only; ±0.6 kcal/mol)

(barrier, reaction energy; kcal/mol)
- CC(Br)(Br)[C@]1(N)C[C@@H]1O → CC(Br)(Br)C1(N)C=C1.O: 84, 36
- COCCC(C)(O)PC → C=C(CCOC)PC.O: 69, 16
- CC(=O)[C@](O)(Cl)[C@H](C)SN → CC(=O)/C(Cl)=C(/C)SN.O: 85, 18
- O=C(O)COSO → O.O=C1COSO1: 48, 17
- CCOCC(O)(O)CC → CCOCC(=O)CC.O: 46, 10
- CN1CN[C@H](O)[C@@H]1O → CN1CN=CC1O.O: 61, 11
- C=N[C@H](C)SC(=C)[C@H](O)CO → C=NC(C)SC(=C)C(=C)O.O: 78, 7
- C=C=C(C)C(=O)C(C)(O)O → C=C=C(C)C(=O)C(C)=O.O: 46, 11
- CC(C)(O)C(C)(N)O → CC(C)(C)C(N)=O.O: 68, -7
- C#C[C@H]1CCCN[Si@@H]1CCO → C#C[C@H]1CCCN[Si@@H]1C=C.O: 71, 15
- OC1CC[SiH2]C([SiH3])=C1CF → FCC1=C([SiH3])[SiH2]CC=C1.O: 70, 10
- CCN1COC1(O)O → CCN1COC1=O.O: 40, -6
- CCOCC(O)(O)CC → CCO/C=C(\O)CC.O: 66, 23
- CC(Cl)/C=C/O → C#CC(C)Cl.O: 81, 31
- OC1CC[SiH2]C([SiH3])=C1CF → FCC1=CCC[SiH]=C1[SiH3].O: 74, 25
- CC(C)(O)C(C)(N)O → CC(=N)C(C)(C)O.O: 50, 12
- NN1CCC(O)N1 → NN1CC=CN1.O: 62, 16
- C[C@]1(O)C[C@@H]2O[C@@]21C → C=C1C[C@@H]2O[C@]12C.O: 74, 19
- CCC(O)/N=C/CCl → CC/C=N/C=C/Cl.O: 74, 14
- C=C(CCC)C(C)NO → C=C(CCC)C(C)=N.O: 60, -31